Easiest reactions found, calculated (electronic energies, gas phase; products apart; closed-shell steps only)

reactant: NO[SiH2][C@]1(O)OCC(=S)[C@H]1N
product: N/C=C(\S)COC(=O)[SiH2]ON
reaction energy: -8.0 ± 0.8 kcal/mol
barrier: 34.4 ± 0.8 kcal/mol

reactant: NO[SiH2][C@]1(O)OCC(=S)[C@H]1N
product: NO[SiH2]C(=O)C(N)C(=S)CO
reaction energy: 6.5 ± 0.8 kcal/mol
barrier: 47.4 ± 0.8 kcal/mol

reactant: NO[SiH2][C@]1(O)OCC(=S)[C@H]1N
product: NO[SiH2]/C(O)=C(\N)C(=S)CO
reaction energy: -0.3 ± 0.8 kcal/mol
barrier: 68.7 ± 0.8 kcal/mol

reactant: C=NC(=O)/C(N)=C\C
product: C=C/C(N)=C(\O)N=C
reaction energy: 10.3 ± 0.6 kcal/mol
barrier: 41.6 ± 0.6 kcal/mol

reactant: C=NC(=O)/C(N)=C\C
product: C=NC(=O)C(=N)CC
reaction energy: -0.9 ± 0.6 kcal/mol
barrier: 67.7 ± 0.6 kcal/mol

reactant: CN/C=C/N(C)NCCN
product: C/N=C\CNC.N=CCN
reaction energy: -5.1 ± 0.7 kcal/mol
barrier: 42.0 ± 0.8 kcal/mol

reactant: CN/C=C/N(C)NCCN
product: C/N=C/CN(C)NCCN
reaction energy: -3.1 ± 0.7 kcal/mol
barrier: 64.8 ± 0.7 kcal/mol

reactant: CN/C=C/N(C)NCCN
product: CN/C=[C-]/N(C)[NH2+]CCN
reaction energy: 64.7 ± 0.7 kcal/mol
barrier: 66.8 ± 0.7 kcal/mol

reactant: CN/C=C/N(C)NCCN
product: C=N.CN/C=C/N(C)NC
reaction energy: 23.2 ± 0.7 kcal/mol
barrier: 103.2 ± 0.7 kcal/mol

reactant: C=C(N)C(Cl)OC
product: CO/C=C(\N)CCl
reaction energy: 0.8 ± 0.5 kcal/mol
barrier: 38.6 ± 0.5 kcal/mol

reactant: C=C(N)C(Cl)OC
product: C/C(N)=C/Cl.C=O
reaction energy: 9.2 ± 0.5 kcal/mol
barrier: 53.9 ± 0.5 kcal/mol

reactant: C=C(N)C(Cl)OC
product: C/C(N)=C\Cl.C=O
reaction energy: 12.9 ± 0.5 kcal/mol
barrier: 57.0 ± 0.5 kcal/mol

reactant: C=C(N)C(Cl)OC
product: COC(Cl)C(C)=N
reaction energy: -4.2 ± 0.5 kcal/mol
barrier: 65.3 ± 0.5 kcal/mol

reactant: C=C(N)C(Cl)OC
product: C=C([NH3+])[C-](Cl)OC
reaction energy: 61.3 ± 0.5 kcal/mol
barrier: 71.3 ± 0.5 kcal/mol

reactant: C=C(N)C(Cl)OC
product: [CH-]=C([NH3+])C(Cl)OC
reaction energy: 63.0 ± 0.5 kcal/mol
barrier: 71.5 ± 0.5 kcal/mol

reactant: C=C(N)C(Cl)OC
product: C=C(NC)C(O)Cl
reaction energy: -5.9 ± 0.5 kcal/mol
barrier: 93.8 ± 0.5 kcal/mol

reactant: CC[C@H]1CC[C@@H](C(F)F)C1=O
product: C=C.OC1=CCCC1C(F)F
reaction energy: 37.5 ± 0.8 kcal/mol
barrier: 64.1 ± 0.8 kcal/mol

reactant: CC[C@H]1CC[C@@H](C(F)F)C1=O
product: CCC1CC/C(=C\F)C1=O.F
reaction energy: 18.3 ± 0.8 kcal/mol
barrier: 64.7 ± 0.8 kcal/mol

reactant: CC[C@H]1CC[C@@H](C(F)F)C1=O
product: CCC1CC/C(=C/F)C1=O.F
reaction energy: 21.6 ± 0.8 kcal/mol
barrier: 68.7 ± 0.8 kcal/mol

reactant: CC[C@H]1CC[C@@H](C(F)F)C1=O
product: CCC1=C(O)C(C(F)F)CC1
reaction energy: 8.3 ± 0.8 kcal/mol
barrier: 79.7 ± 0.8 kcal/mol

reactant: CC[C@H]1CC[C@@H](C(F)F)C1=O
product: CCC(=C=O)CCCC(F)F
reaction energy: 22.9 ± 0.8 kcal/mol
barrier: 83.3 ± 0.8 kcal/mol

reactant: CC[C@H]1CC[C@@H](C(F)F)C1=O
product: CCC(C=O)CCC=C(F)F
reaction energy: 30.0 ± 0.8 kcal/mol
barrier: 84.3 ± 0.8 kcal/mol

reactant: CC[C@H]1CC[C@@H](C(F)F)C1=O
product: C=CC(CC)/C(O)=C/C(F)F
reaction energy: 28.5 ± 0.8 kcal/mol
barrier: 97.4 ± 2.1 kcal/mol

reactant: CC[C@H]1CC[C@@H](C(F)F)C1=O
product: C=CC(CC)/C(O)=C\C(F)F
reaction energy: 30.8 ± 0.8 kcal/mol
barrier: 103.1 ± 2.1 kcal/mol

reactant: CC(=C1CC1)C(C)CN
product: C=C(C)C(=C)C(C)CN
reaction energy: -17.6 ± 0.6 kcal/mol
barrier: 60.3 ± 2.1 kcal/mol

reactant: CC(=C1CC1)C(C)CN
product: C=C(C)C(C)=C1CC1.N
reaction energy: 9.4 ± 0.6 kcal/mol
barrier: 70.0 ± 0.6 kcal/mol